Computed reactions, easiest found (gas phase, no zero-point energy; reactants and products apart; closed-shell steps only)

Reactions of COC(C)C(=C(C)C)P(C)O
1. C/C=C(\C(C)C)P(C)O.C=O; Ea = 224 ± 3 kJ/mol, ΔE +47 ± 3 kJ/mol  (loss of formaldehyde)
2. C=O.CCC(=C(C)C)P(C)O; Ea = 356 ± 9 kJ/mol, ΔE +38 ± 3 kJ/mol  (loss of formaldehyde)

Reactions of C[C@]1(S)[C@H](F)C[C@H]1S
1. CC(=S)C(F)CCS; Ea = 262 ± 2 kJ/mol, ΔE -19 ± 2 kJ/mol
2. C[C@H](S)[C@H](F)CC=S; Ea = 274 ± 2 kJ/mol, ΔE -6 ± 2 kJ/mol
3. C[C@]1(S)C=C[C@H]1S.F; Ea = 281 ± 2 kJ/mol, ΔE +79 ± 2 kJ/mol  (loss of hydrogen fluoride)
4. C[C@@H](F)[C@](C)(S)C=S; Ea = 286 ± 2 kJ/mol, ΔE -10 ± 2 kJ/mol
5. C=C1[C@H](F)C[C@H]1S.S; Ea = 305 ± 2 kJ/mol, ΔE +111 ± 2 kJ/mol  (loss of hydrogen sulfide)
6. CC1=C(F)CC1S.S; Ea = 321 ± 9 kJ/mol, ΔE +96 ± 2 kJ/mol  (loss of hydrogen sulfide)

Reactions of NO[C@H]1C[C@@H]([SiH3])ON1
1. NOC1CC[SiH2]ON1; Ea = 250 ± 3 kJ/mol, ΔE -146 ± 2 kJ/mol
2. NO.[SiH3]C1C=CNO1; Ea = 269 ± 2 kJ/mol, ΔE +101 ± 2 kJ/mol

Reactions of O=C1C=C2SCOC2(F)O1
1. O=C=CC1(F)SCOC1=O; Ea = 173 ± 3 kJ/mol, ΔE +66 ± 3 kJ/mol
2. C=O.O=C=CC(=S)C(=O)F; Ea = 204 ± 3 kJ/mol, ΔE +152 ± 3 kJ/mol  (loss of formaldehyde)
3. O=C=CC1(C(=O)F)OCS1; Ea = 254 ± 3 kJ/mol, ΔE +140 ± 3 kJ/mol
4. O=C1OC1C1=C(F)OCS1; Ea = 280 ± 3 kJ/mol, ΔE +197 ± 3 kJ/mol  ([3,3] sigmatropic shift)
5. O=C1C=C(SCF)C(=O)O1; Ea = 341 ± 3 kJ/mol, ΔE -22 ± 3 kJ/mol

Reactions of CON(C)C1(OC)[BH2-][SH+]C1
1. BN(C)C(CS)(OC)OC; Ea = 230 ± 3 kJ/mol, ΔE -273 ± 3 kJ/mol
2. BOC.C/N=C(\CS)OC; Ea = 257 ± 3 kJ/mol, ΔE -247 ± 3 kJ/mol
3. C/N=C(\[BH2-][SH+]COC)OC; Ea = 298 ± 9 kJ/mol, ΔE -148 ± 3 kJ/mol

Reactions of Fn1cccc1.OC(CCl)N=S
1. O/C(CCl)=N\SC1CC=CN1F; Ea = 68 ± 9 kJ/mol, ΔE -150 ± 9 kJ/mol  (addition)
2. O/C(CCl)=N\SC1C=CN(F)C1; Ea = 68 ± 9 kJ/mol, ΔE -157 ± 9 kJ/mol  (addition)
3. O[C@H](CCl)NS[C@@H]1[C]N(F)C=C1; Ea = 169 ± 9 kJ/mol, ΔE +30 ± 9 kJ/mol  (addition)
4. FN1CC=C[C@H]1O[C@H](CCl)N=S; Ea = 212 ± 9 kJ/mol, ΔE -4 ± 9 kJ/mol  (addition)
5. O[C@H](N=S)[C@H](Cl)[C@H]1C=CCN1F; Ea = 251 ± 9 kJ/mol, ΔE -52 ± 9 kJ/mol  (addition)

Reactions of C=COC(C)OC(=N)O
1. C=COC(C)OC(N)=O; Ea = 164 ± 3 kJ/mol, ΔE -76 ± 3 kJ/mol  ([1,3] hydrogen shift)
2. C=COC=C.NC(=O)O; Ea = 185 ± 3 kJ/mol, ΔE +15 ± 3 kJ/mol
3. C=COC(C)O.N=C=O; Ea = 192 ± 3 kJ/mol, ΔE +15 ± 3 kJ/mol  (loss of isocyanic acid)
4. C=COC(C)OC#N.O; Ea = 311 ± 3 kJ/mol, ΔE +110 ± 3 kJ/mol  (loss of water)

Reactions of CSC(ON)C(O)O
1. CSC(C=O)ON.O; Ea = 201 ± 2 kJ/mol, ΔE +53 ± 2 kJ/mol  (loss of water)
2. CS[C-](O[NH3+])C(O)O; Ea = 247 ± 2 kJ/mol, ΔE +240 ± 2 kJ/mol  ([1,3] hydrogen shift)
3. CS.NOCC(=O)O; Ea = 274 ± 3 kJ/mol, ΔE -9 ± 2 kJ/mol  (loss of methanethiol)
4. CSC(=O)C(O)O.N; Ea = 279 ± 2 kJ/mol, ΔE -171 ± 2 kJ/mol  (loss of ammonia)
5. CS/C(=C\O)ON.O; Ea = 290 ± 2 kJ/mol, ΔE +78 ± 2 kJ/mol  (loss of water)

Reactions of C=C(F)C(Cl)c1ccco1
1. C=C(F)/C=C1/C=CC(Cl)O1; Ea = 205 ± 3 kJ/mol, ΔE +19 ± 3 kJ/mol  ([1,5] shift of a group)
2. F[C@H]1C[C@@]1(Cl)c1ccco1; Ea = 314 ± 3 kJ/mol, ΔE +42 ± 3 kJ/mol
3. C/C(F)=C(/Cl)c1ccco1; Ea = 323 ± 3 kJ/mol, ΔE -18 ± 3 kJ/mol  ([1,3] hydrogen shift)
4. C#CC(Cl)c1ccco1.F; Ea = 323 ± 3 kJ/mol, ΔE +118 ± 3 kJ/mol  (loss of hydrogen fluoride)
5. C=C=C(Cl)c1ccco1.F; Ea = 323 ± 3 kJ/mol, ΔE +97 ± 3 kJ/mol  (loss of hydrogen fluoride)
6. C=C=CC(=O)C(Cl)C(=C)F; Ea = 387 ± 3 kJ/mol, ΔE +118 ± 3 kJ/mol
7. C#CF.Cl/C=C1/CC=CO1; Ea = 401 ± 3 kJ/mol, ΔE +302 ± 3 kJ/mol

Reactions of CN[C@H]1N[C@@H](C)O[C@H]1C
1. CN.C[C@H]1C=N[C@@H](C)O1; Ea = 212 ± 3 kJ/mol, ΔE +51 ± 3 kJ/mol  (loss of methylamine)
2. C=C[C@@H](NC)N[C@@H](C)O; Ea = 287 ± 3 kJ/mol, ΔE +48 ± 3 kJ/mol
3. C/N=C/[C@H](C)O[C@H](C)N; Ea = 311 ± 3 kJ/mol, ΔE +31 ± 3 kJ/mol
4. CN[C@H]1[NH2+][C@@H](C)O[C-]1C; Ea = 347 ± 3 kJ/mol, ΔE +297 ± 3 kJ/mol  (hydrogen shift)
5. CCOC(C)N/C=N\C; Ea = 386 ± 3 kJ/mol, ΔE +22 ± 3 kJ/mol
6. C/C=N/CNC.CC=O; Ea = 404 ± 3 kJ/mol, ΔE +97 ± 3 kJ/mol  (loss of acetaldehyde)

Reactions of COC(C)(O)CS/C(Cl)=C\O
1. CC(=O)CS/C(Cl)=C\O.CO; Ea = 222 ± 3 kJ/mol, ΔE +41 ± 3 kJ/mol  (loss of methanol)
2. COC(C)(C)O.O=CC(=S)Cl; Ea = 269 ± 3 kJ/mol, ΔE +62 ± 3 kJ/mol
3. C.COC(=O)CS/C(Cl)=C\O; Ea = 391 ± 3 kJ/mol, ΔE -21 ± 3 kJ/mol  (loss of methane)

Reactions of C=CCCC(C)CSCC
1. C=C.C=CCCC(C)CS; Ea = 331 ± 3 kJ/mol, ΔE +106 ± 3 kJ/mol  (loss of ethylene)
2. CCSCC1(C)CCCC1; Ea = 414 ± 3 kJ/mol, ΔE -73 ± 3 kJ/mol